Computed activation energies (gas phase, electronic energies; relative to separate molecules; closed-shell steps only)

reactant: N#CC[C@@H]1CC[C@H](OC(F)(F)F)CC1
product: FC(F)(F)O[C@H]1CC[C@H]2C[C]N[C@@H]2C1
barrier: 4.40 ± 0.04 eV

reactant: N#CC[C@@H]1CC[C@H](OC(F)(F)F)CC1
product: FC(F)F.N#CCC1CCC(=O)CC1
barrier: 5.95 ± 0.05 eV

reactant: NC[C@@H]1CC[C@H](CO)CC1
product: C=C1CCC(CN)CC1.O
barrier: 3.17 ± 0.03 eV

reactant: NC[C@@H]1CC[C@H](CO)CC1
product: C=N.OCC1CCCCC1
barrier: 4.76 ± 0.03 eV

reactant: NC[C@@H]1CC[C@H](CO)CC1
product: N[C@H]1CCC[C@@H](CO)CC1
barrier: 5.37 ± 0.03 eV

reactant: ClC[C@@H]1CC[C@@H](Cl)CC1
product: Cl.ClCC1CC=CCC1
barrier: 2.49 ± 0.03 eV

reactant: ClC[C@@H]1CC[C@@H](Cl)CC1
product: C=C1CCC(Cl)CC1.Cl
barrier: 2.62 ± 0.03 eV

reactant: ClC[C@@H]1CC[C@@H](Cl)CC1
product: Cl[C@H]1CCC[C@H](Cl)CC1
barrier: 3.35 ± 0.03 eV

reactant: N#C[C@@H]1CC[C@@H](CCl)CC1
product: C=C1CCC(C#N)CC1.Cl
barrier: 2.66 ± 0.03 eV

reactant: N#C[C@@H]1CC[C@@H](CCl)CC1
product: C=CC(CCl)CCC=C=N
barrier: 3.70 ± 0.03 eV

reactant: CCN(C)CC#CCCN
product: C=C=CCCN.C=NCC
barrier: 2.18 ± 0.03 eV

reactant: CCN(C)CC#CCCN
product: C=C.CNCC#CCCN
barrier: 3.13 ± 0.03 eV

reactant: CCN(C)CC#CCCN
product: C#CCN(C)CC.C=CN
barrier: 4.98 ± 0.03 eV

reactant: CO/C=C(\C)C(N)=C(C)C
product: COC1C(C)=C(N)C1(C)C
barrier: 1.44 ± 0.03 eV

reactant: CO/C=C(\C)C(N)=C(C)C
product: C=C(C)/C(N)=C(/C)COC
barrier: 1.69 ± 0.03 eV

reactant: C[C@H]1C[C@@H]2C[C@H]1O2
product: C=CC(C)CC=O
barrier: 2.26 ± 0.09 eV

reactant: C[C@H]1C[C@@H]2C[C@H]1O2
product: C=CCC(C)C=O
barrier: 2.27 ± 0.09 eV

reactant: C=N/C=C/C#N
product: N#CC1C=NC1
barrier: 1.71 ± 0.02 eV

reactant: CC1=CNNS1.NC1(Br)C=CO1
product: C[C@]1([C@H]2C[C@](N)(Br)O2)C=NNS1
barrier: 1.05 ± 0.04 eV

reactant: C=C1O[C@](C)(S)C[C@@H]1C
product: CC(=O)C(C)CC(C)=S
barrier: 1.58 ± 0.03 eV

reactant: C=C1O[C@](C)(S)C[C@@H]1C
product: C=C(O)C(C)CC(C)=S
barrier: 1.72 ± 0.03 eV

reactant: C=NC(N)[SiH2]O
product: CN(C=[NH2+])[SiH2][O-]
barrier: 2.01 ± 0.02 eV

reactant: C=NC(N)[SiH2]O
product: C=N.N=C[SiH2]O
barrier: 2.70 ± 0.02 eV

reactant: N[C@H]1CC[C@@]1(Cl)Br
product: Br.N=CC1(Cl)CC1
barrier: 2.10 ± 0.02 eV

reactant: N[C@H]1CC[C@@]1(Cl)Br
product: Br.NC1CC=C1Cl
barrier: 2.29 ± 0.02 eV

reactant: N[C@H]1CC[C@@]1(Cl)Br
product: Cl.NC1=C(Br)CC1
barrier: 2.65 ± 0.02 eV

reactant: N[C@H]1CC[C@@]1(Cl)Br
product: Cl.NC1CC=C1Br
barrier: 2.71 ± 0.02 eV

reactant: N[C@H]1CC[C@@]1(Cl)Br
product: ClC1(Br)C=CC1.N
barrier: 3.25 ± 0.02 eV

reactant: N[C@H]1CC[C@@]1(Cl)Br
product: N[C@H]1C[C@H](Cl)[C@@H]1Br
barrier: 3.44 ± 0.02 eV

reactant: N[C@H]1CC[C@@]1(Cl)Br
product: C=C.N/C=C(/Cl)Br
barrier: 3.68 ± 0.02 eV

reactant: N[C@H]1CC[C@@]1(Cl)Br
product: N=CCCC(Cl)Br
barrier: 3.72 ± 0.02 eV